Lowest calculated barriers found (gas phase, electronic energies; products apart; closed-shell steps only; ±0.6 kcal/mol)

{"reactant": "CC/N=N/CC(=N)S", "reactions_kcal_mol": [{"product": "CC/N=N/CC(N)=S", "barrier": 29.1, "reaction_energy": -12.3, "type": "[1,3] hydrogen shift"}, {"product": "C=NNCC.N#CS", "barrier": 35.5, "reaction_energy": 15.5}, {"product": "CCN/N=C\\C(=N)S", "barrier": 65.1, "reaction_energy": 0.0, "type": "[1,3] hydrogen shift"}, {"product": "CCN1NCC(=N)S1", "barrier": 65.6, "reaction_energy": -0.5}, {"product": "C/C=N/NCC(=N)S", "barrier": 66.4, "reaction_energy": -2.4, "type": "[1,3] hydrogen shift"}]}

{"reactant": "N#CC1OCCC=C1Br", "reactions_kcal_mol": [{"product": "N=C=C/C(Br)=C\\CC=O", "barrier": 69.7, "reaction_energy": 21.7}, {"product": "N#C/C=C(\\Br)CCC=O", "barrier": 70.2, "reaction_energy": -4.1}, {"product": "BrC1=CCCOC12C=N2", "barrier": 76.2, "reaction_energy": 32.4}, {"product": "C=C/C=C(/Br)C(O)C#N", "barrier": 78.1, "reaction_energy": 10.7}, {"product": "Br.N#CC1=C=CCCO1", "barrier": 93.8, "reaction_energy": 55.4, "type": "loss of hydrogen bromide"}, {"product": "N=C1[C@@H]2OC[C@H]1C=C2Br", "barrier": 96.6, "reaction_energy": 15.9}]}

{"reactant": "C=C(Cl)C(=O)O/C(C)=C/O", "reactions_kcal_mol": [{"product": "C=C1OC(=O)[C@@](C)(Cl)[C@@H]1O", "barrier": 48.1, "reaction_energy": -20.7}, {"product": "C#CC(=O)O/C(C)=C/O.Cl", "barrier": 82.4, "reaction_energy": 33.9, "type": "loss of hydrogen chloride"}]}